Easiest reactions found, calculated (gas phase, no zero-point energy; reactants and products apart; closed-shell steps only)

Reactant: CC(=O)OCC(=O)NO
Product: CC1(O)OC/C(=N/O)O1
Barrier: 46.7 ± 0.7 kcal/mol
Reaction energy: +14.5 ± 0.6 kcal/mol

Reactant: CC(=O)OCC(=O)NO
Product: CC(=O)OC/C(O)=N/O
Barrier: 47.4 ± 0.6 kcal/mol
Reaction energy: +3.2 ± 0.6 kcal/mol

Reactant: CC(=O)OCC(=O)NO
Product: CC(=O)ONC(=O)CO
Barrier: 52.1 ± 0.6 kcal/mol
Reaction energy: +3.1 ± 0.6 kcal/mol

Reactant: CC(=O)OCC(=O)NO
Product: CC1(O)OC=C(NO)O1
Barrier: 57.5 ± 0.7 kcal/mol
Reaction energy: +31.8 ± 0.7 kcal/mol

Reactant: CC(=O)OCC(=O)NO
Product: CC(=O)N(O)C(=O)CO
Barrier: 59.2 ± 0.6 kcal/mol
Reaction energy: +3.4 ± 0.6 kcal/mol

Reactant: CC(=O)OCC(=O)NO
Product: C=C(O)OCC(=O)NO
Barrier: 75.8 ± 0.7 kcal/mol
Reaction energy: +27.8 ± 0.6 kcal/mol

Reactant: CC(=O)OCC(=O)NO
Product: C=C=O.O=C(CO)NO
Barrier: 76.7 ± 0.6 kcal/mol
Reaction energy: +39.1 ± 0.6 kcal/mol

Reactant: CC(=O)OCC(=O)NO
Product: C.O=C1COC(=O)N1O
Barrier: 96.1 ± 0.6 kcal/mol
Reaction energy: +6.6 ± 0.6 kcal/mol

Reactant: C#CSCPO.CC1=C(Cl)PN1
Product: CC1=C(Cl)C([C]SCPO)PN1
Barrier: 44.8 ± 0.8 kcal/mol
Reaction energy: -18.2 ± 0.8 kcal/mol

Reactant: C#CSCPO.CC1=C(Cl)PN1
Product: C#CSC.CC1=C(Cl)P[NH+]1P[O-]
Barrier: 66.2 ± 0.8 kcal/mol
Reaction energy: +8.9 ± 0.8 kcal/mol

Reactant: N#C[C@]1(F)O[C@H]2C[C@@H]1ON2
Product: N#C[C@@](O)(F)[C@@H]1CC=NO1
Barrier: 45.8 ± 0.7 kcal/mol
Reaction energy: -10.2 ± 0.7 kcal/mol

Reactant: N#C[C@]1(F)O[C@H]2C[C@@H]1ON2
Product: C=C(O)C(F)(C#N)OC=N
Barrier: 84.9 ± 0.7 kcal/mol
Reaction energy: -17.8 ± 0.7 kcal/mol

Reactant: N#C[C@]1(F)O[C@H]2C[C@@H]1ON2
Product: N#C[C@@]1(F)C=C[C@@H](NO)O1
Barrier: 86.9 ± 0.7 kcal/mol
Reaction energy: +6.0 ± 0.7 kcal/mol

Reactant: N#C[C@]1(F)O[C@H]2C[C@@H]1ON2
Product: N=C1N2O[C@H]3C[C@@H]2O[C@@]13F
Barrier: 93.2 ± 0.7 kcal/mol
Reaction energy: +24.1 ± 0.7 kcal/mol

Reactant: B[C@H]1CCC([C@H](C)O)=CO1
Product: [BH3-][C@@H]1C=[O+]C=C([C@H](C)O)C1
Barrier: 22.2 ± 0.7 kcal/mol
Reaction energy: +15.3 ± 0.7 kcal/mol

Reactant: B[C@H]1CCC([C@H](C)O)=CO1
Product: BC1CCC(C=C)=CO1.O
Barrier: 64.6 ± 0.7 kcal/mol
Reaction energy: +9.7 ± 0.7 kcal/mol

Reactant: B[C@H]1CCC([C@H](C)O)=CO1
Product: BC1CCC(C=O)=CO1.C
Barrier: 87.1 ± 0.7 kcal/mol
Reaction energy: +3.6 ± 0.7 kcal/mol

Reactant: C=CC(F)C(=N)CO
Product: C/C=C/F.N#CCO
Barrier: 46.2 ± 0.6 kcal/mol
Reaction energy: +10.9 ± 0.6 kcal/mol

Reactant: C=CC(F)C(=N)CO
Product: OCC1(F)C=CCN1
Barrier: 46.7 ± 0.6 kcal/mol
Reaction energy: -13.4 ± 0.6 kcal/mol

Reactant: C=CC(F)C(=N)CO
Product: C[C@H]1OCC(=N)[C@H]1F
Barrier: 61.4 ± 0.6 kcal/mol
Reaction energy: -8.7 ± 0.6 kcal/mol

Reactant: C=CC(F)C(=N)CO
Product: N=C1COCCC1F
Barrier: 66.3 ± 0.6 kcal/mol
Reaction energy: -9.8 ± 0.6 kcal/mol

Reactant: C=CC(F)C(=N)CO
Product: C=CC(F)/C(N)=C\O
Barrier: 71.1 ± 0.6 kcal/mol
Reaction energy: +4.5 ± 0.6 kcal/mol

Reactant: C=CC(F)C(=N)CO
Product: C[C@H]1N=C(CO)[C@H]1F
Barrier: 87.5 ± 0.6 kcal/mol
Reaction energy: +7.1 ± 0.6 kcal/mol

Reactant: C=CC(F)C(=N)CO
Product: OCC1=NCCC1F
Barrier: 87.8 ± 0.6 kcal/mol
Reaction energy: -15.9 ± 0.6 kcal/mol

Reactant: C=CC(F)C(=N)CO
Product: C=CC(F)C=N.C=O
Barrier: 99.4 ± 0.6 kcal/mol
Reaction energy: +24.6 ± 0.6 kcal/mol

Reactant: CCCC1(COC)CCO1
Product: C=C(CCC)COC.C=O
Barrier: 60.7 ± 0.4 kcal/mol
Reaction energy: +14.0 ± 0.4 kcal/mol

Reactant: CCCC1(COC)CCO1
Product: CC/C=C(\CCO)COC
Barrier: 64.9 ± 0.4 kcal/mol
Reaction energy: -6.1 ± 0.4 kcal/mol

Reactant: CCCC1(COC)CCO1
Product: CCCC1(OC)CCCO1
Barrier: 88.4 ± 0.4 kcal/mol
Reaction energy: -26.7 ± 0.4 kcal/mol

Reactant: CCCC1(COC)CCO1
Product: CCCC1(COC)[CH-]C[OH+]1
Barrier: 94.3 ± 0.4 kcal/mol
Reaction energy: +89.9 ± 0.4 kcal/mol

Reactant: CCCC1(COC)CCO1
Product: CCC/C(=C/CO)COC
Barrier: 97.7 ± 0.4 kcal/mol
Reaction energy: -4.3 ± 0.4 kcal/mol

Reactant: B1C=CNC1.CNCNOC
Product: CN/C=N/OC.[BH2-]1CC=[NH+]C1
Barrier: 43.0 ± 0.8 kcal/mol
Reaction energy: +15.8 ± 0.8 kcal/mol

Reactant: B1C=CNC1.CNCNOC
Product: CNCN(OC)C1CBCN1
Barrier: 45.1 ± 0.8 kcal/mol
Reaction energy: -2.5 ± 0.8 kcal/mol

Reactant: B1C=CNC1.CNCNOC
Product: CONCN[C@H]1NCB[C@H]1C
Barrier: 75.2 ± 0.8 kcal/mol
Reaction energy: -6.5 ± 0.8 kcal/mol

Reactant: B1C=CNC1.CNCNOC
Product: CONC1C2C[BH-](CN2)[NH+]1C
Barrier: 76.4 ± 0.8 kcal/mol
Reaction energy: -29.5 ± 0.8 kcal/mol

Reactant: C=NN(C)CCC
Product: C/N=N/C.C=CC
Barrier: 54.6 ± 0.5 kcal/mol
Reaction energy: +17.7 ± 0.5 kcal/mol

Reactant: C=NN(C)CCC
Product: [CH]NN(C)CCC
Barrier: 82.3 ± 0.5 kcal/mol
Reaction energy: +39.7 ± 0.5 kcal/mol

Reactant: C=NN(C)CCC
Product: C=CC.C=NNC
Barrier: 83.4 ± 0.5 kcal/mol
Reaction energy: +19.8 ± 0.5 kcal/mol

Reactant: C=NN(C)CCC
Product: C=N[NH+](C)[CH-]CC
Barrier: 89.4 ± 0.5 kcal/mol
Reaction energy: +72.7 ± 0.5 kcal/mol